Calculated reaction path (electronic energies, gas phase; ±0.6 kcal/mol)

C=C1OCCC(C)(N)O1 → CC(=N)CCOC(C)=O

20
reactant, positions in Å
C 0.5 -1.1 2.6
C -0.0 -0.7 1.4
O -1.0 -1.4 0.8
C -1.8 -0.6 -0.0
C -1.0 -0.0 -1.2
C 0.4 0.4 -0.6
C 0.8 1.8 -1.0
N 1.4 -0.5 -1.0
O 0.3 0.5 0.9
H 0.2 -2.0 3.0
H 1.3 -0.6 3.0
H -2.3 0.2 0.6
H -2.6 -1.2 -0.4
H -0.8 -0.8 -1.9
H -1.5 0.8 -1.6
H 0.8 1.9 -2.1
H 1.7 2.1 -0.6
H 0.0 2.5 -0.6
H 1.2 -1.4 -0.8
H 2.3 -0.3 -0.6

20
transition state, 32 kcal/mol above the reactant
C 1.1 -1.0 2.0
C -0.1 -0.3 1.5
O -1.0 -1.2 1.0
C -1.8 -0.5 0.0
C -1.1 -0.1 -1.2
C 0.4 0.3 -0.9
C 0.9 1.7 -1.0
N 1.2 -0.7 -0.6
O -0.2 0.9 1.3
H 1.0 -2.0 2.2
H 1.7 -0.4 2.6
H -2.3 0.4 0.5
H -2.6 -1.2 -0.2
H -1.0 -0.9 -1.9
H -1.6 0.8 -1.7
H 1.1 1.9 -2.1
H 1.8 1.8 -0.5
H 0.1 2.4 -0.7
H 0.7 -1.6 -0.7
H 1.6 -0.7 0.4

20
product, -18 kcal/mol relative to the reactant
C 0.9 -1.1 2.5
C -0.0 -0.2 1.7
O -0.8 -1.0 0.9
C -1.6 -0.2 -0.1
C -0.9 -0.3 -1.4
C 0.5 0.3 -1.4
C 0.6 1.8 -1.4
N 1.5 -0.4 -1.3
O 0.0 1.0 1.7
H 0.4 -2.1 2.7
H 1.2 -0.6 3.4
H -1.7 0.8 0.3
H -2.6 -0.7 -0.1
H -0.9 -1.3 -1.8
H -1.5 0.3 -2.1
H 0.2 2.2 -2.4
H 1.6 2.1 -1.3
H 0.0 2.2 -0.6
H 1.3 -1.4 -1.2
H 1.8 -1.4 1.9

Changing bonds at start, saddle and product (Å; atoms numbered as listed): C6–O9 1.47, 2.33, 3.19; N8–H20 1.01, 1.13, 3.28; C1–H20 3.69, 1.75, 1.09


NB1CNCCP1 → NBCNCC=P

17
reactant, positions in Å
N -2.1 -0.8 -1.5
B -0.9 -0.3 -0.9
C 0.2 -1.3 -0.4
N 0.8 -0.9 0.9
C 1.4 0.5 0.9
C 0.3 1.6 0.9
P -0.6 1.6 -0.7
H -2.2 -1.8 -1.6
H -2.8 -0.2 -1.8
H 1.0 -1.3 -1.2
H -0.1 -2.3 -0.3
H 1.5 -1.5 1.2
H 2.0 0.6 1.8
H 2.1 0.6 -0.0
H 0.8 2.5 1.0
H -0.3 1.4 1.7
H -1.9 2.0 -0.3

17
transition state, 62 kcal/mol above the reactant
N -2.3 -0.4 -0.6
B -0.9 -0.3 -0.3
C 0.4 -1.3 -0.5
N 1.3 -1.0 0.6
C 1.5 0.5 0.7
C 0.2 1.2 0.5
P -0.2 1.6 -1.1
H -3.0 -0.4 0.1
H -2.6 -0.1 -1.5
H 0.8 -1.2 -1.5
H -0.0 -2.3 -0.4
H 2.2 -1.4 0.4
H 1.9 0.7 1.7
H 2.2 0.9 -0.0
H -0.2 1.7 1.4
H -0.8 -0.1 1.0
H -1.4 2.3 -0.8

17
product, +31 kcal/mol relative to the reactant
N -2.2 -0.9 -1.0
B -1.3 -0.8 0.1
C 0.2 -1.4 -0.1
N 1.2 -0.7 0.8
C 1.6 0.6 0.3
C 0.5 1.6 0.5
P -0.1 2.6 -0.7
H -3.1 -0.6 -0.9
H -1.9 -1.2 -1.9
H 0.5 -1.4 -1.1
H 0.1 -2.4 0.2
H 2.0 -1.3 0.8
H 2.5 0.9 0.8
H 1.8 0.6 -0.8
H 0.1 1.7 1.5
H -1.7 -0.4 1.1
H -1.0 3.3 0.1

Changing bonds at start, saddle and product (Å; atoms numbered as listed): B2–P7 1.92, 2.19, 3.70; C6–H16 1.09, 1.72, 3.06; B2–H16 3.15, 1.26, 1.19